Calculated reactions (gas phase, electronic energies; from a machine-learned potential, ±0.7 kcal/mol)

From CC1OCCC(Br)=C1N=O

| product | barrier (kcal/mol) |
|---|---|
| C[C@H]1OCC[C@@]2(Br)ON=C12 | 39 |
| C=C(Br)/C(=C\C)N=O.C=O | 58 |
| C=C/C(Br)=C(/N=O)C(C)O | 63 |
| C=COCCC(Br)=C=NO | 63 |
| C/C=C(/N=O)C(Br)CC=O | 71 |
| C/C=C(\N=O)C(Br)CC=O | 73 |
| CC1OCC=C(Br)/C1=N/O | 79 |